Computed reactions, easiest found (gas phase, no zero-point energy; products apart; ±0.03 eV)

**C=C(N)/C(C)=C(\F)NC**

| product | barrier (eV) | reaction energy (eV) | kind |
|---|---|---|---|
| C=C(N)C(C)=C=NC.F | 2.22 | 0.62 | loss of hydrogen fluoride |
| CN/C(F)=C(\C)C(C)=N | 2.56 | -0.26 | [1,3] hydrogen shift |
| C=C(N)C(C)/C(F)=N/C | 2.71 | -0.45 | [1,3] hydrogen shift |
| CN[C@]1(F)CC(=N)[C@@H]1C | 3.00 | -0.16 |  |